Calculated reactions, lowest barriers found (gas phase, no zero-point energy; products apart; closed-shell steps only; machine-learned potential, ±3 kJ/mol)

Reactant: O=C=C1SC[C@@H]2C[C@]12F
Product: O=CC1=C(F)CC=CS1
Barrier: 241 kJ/mol
Reaction energy: -80 kJ/mol

Reactant: O=C=C1SC[C@@H]2C[C@]12F
Product: [O-]C1=C2[S+]3CC(C1)C23F
Barrier: 283 kJ/mol
Reaction energy: 130 kJ/mol

Reactant: O=C=C1SC[C@@H]2C[C@]12F
Product: O=C=C1SCCC=C1F
Barrier: 328 kJ/mol
Reaction energy: -63 kJ/mol

Reactant: O=C=C1SC[C@@H]2C[C@]12F
Product: F.O=C=C1SCC2=C1C2
Barrier: 343 kJ/mol
Reaction energy: 218 kJ/mol

Reactant: O=C=C1SC[C@@H]2C[C@]12F
Product: F.O=C=C1SCC2C=C12
Barrier: 362 kJ/mol
Reaction energy: 204 kJ/mol